Computed reactions and their energies (gas phase, no zero-point energy; products apart; closed-shell steps only; machine-learned potential, ±0.6 kcal/mol)

Start: C[C@@H](CO)[C@H]1CC[C@@H]1C
→ C.C[C@H]1CC[C@@H]1/C=C/O: energy change +16 kcal/mol
Start: O=C1C(=S)S[C@@H]2C[C@H]12
→ CC1=CC(=O)C(=S)S1: energy change -14 kcal/mol
→ C=C1CC(=O)C(=S)S1: energy change -7 kcal/mol
→ S=C1CC=CS1.[C-]#[O+]: energy change -7 kcal/mol
→ C=C1CSC(=S)C1=O: energy change -7 kcal/mol
→ OC1=C2CC2SC1=S: energy change +29 kcal/mol
→ O=C(C(=S)S)C1C=C1: energy change +42 kcal/mol
→ O=C=C(S)SC1C=C1: energy change +55 kcal/mol
→ O=C1C=CCSC1=S: energy change -4 kcal/mol
→ O[C@@]12C(=S)S[C@H]3[C@@H]1[C@H]32: energy change +32 kcal/mol
Start: NC1(NS)CCO1
→ N/C(CCO)=[NH+]/[S-]: energy change -12 kcal/mol
→ N/C(CCO)=N\S: energy change -19 kcal/mol
→ N/C(CCO)=N/S: energy change -14 kcal/mol
→ N=C1CCO1.NS: energy change +13 kcal/mol
→ C=C.NC(=O)NS: energy change -14 kcal/mol
Start: CC1SN(CN)NCNC1=O
→ CC(=S)C(=O)NCNNCN: energy change 0 kcal/mol
→ CC1SN(CN)[NH2+]CN=C1[O-]: energy change +33 kcal/mol
→ C=NN(CN)SC(C)C(N)=O: energy change +1 kcal/mol
→ C[C@@H]1SN(CN)N2CN[C@]12O: energy change +18 kcal/mol
Start: C[SiH2]/N=N\CC=O
→ C=CO[SiH2]C.N#N: energy change -72 kcal/mol
→ C[SiH2]/N=N\C=C\O: energy change +2 kcal/mol
Start: CCCCN(C)C(Br)SO
→ CCCCN(C)C(=S)Br.O: energy change -10 kcal/mol
Start: CCOSCC
→ CC=S.CCO: energy change +7 kcal/mol
Start: C=N[C@@]1(C#N)N[C@@H]1O
→ C=N[C-](C#N)/[NH+]=C/O: energy change +14 kcal/mol
→ C=NC(N)(C#N)C=O: energy change -14 kcal/mol